[1,3] shift of a group, calculated (gas phase, no zero-point energy; closed-shell steps only; machine-learned potential)

(barrier, reaction energy; kcal/mol)
- C[BH2-]N(C#[S+])CC1CO1 → BN(CC1CO1)C(C)=S: 24.3 ± 0.7, -29.5 ± 0.6
- C=CO/C=C(/Br)C(=O)C(C)=O → CC(=O)C(=O)/C(Br)=C\CC=O: 53.0 ± 0.8, -17.7 ± 0.8
- C=C(C)OC(C)C(C)C → CC(=O)CC(C)C(C)C: 71.0 ± 0.4, -16.1 ± 0.4
- C=C1OC1(C)C(=N)Br → CC1(C(=N)Br)CC1=O: 28.9 ± 2.1, -9.6 ± 0.6
- C=C=C(C[SiH3])PN → C=C([SiH3])C(=C)PN: 49.7 ± 0.5, -10.9 ± 0.5
- O=NCC(S)S → [O-]N(S)CC=[SH+]: 42.6 ± 0.4, 31.4 ± 2.0
- CPC(C)(C)C#C[SiH3] → CPC([SiH3])=C=C(C)C: 59.4 ± 2.1, 1.4 ± 0.6
- CC1=C(F)SCO1 → CC1(C(F)=S)CO1: 54.2 ± 0.5, 8.8 ± 0.5
- COC1=C(C)C(N)=CC1 → CC1(C)C(=O)CC=C1N: 50.1 ± 2.1, -22.8 ± 0.6
- CC(=N)N(C)CF → C/N=C(\C)NCF: 77.3 ± 0.5, 0.9 ± 0.5
- C=C(F)[C@]1(O)C[C@H]1F → OC1=C(F)CCC1F: 47.0 ± 2.1, -28.5 ± 0.6
- C=C1COC(COC)O1 → COCC1CC(=O)CO1: 61.6 ± 0.4, -14.6 ± 0.4
- FC1(Br)N=CCCS1 → FC1CCSC(Br)=N1: 54.9 ± 0.6, -8.9 ± 0.6
- CCC(C)=C=NC(C)N → CC[C@](C)(C#N)[C@@H](C)N: 44.8 ± 2.1, -27.2 ± 0.6
- C[C@H](N)[C@@H]1CC(=S)C[C@@H](O)C1 → C=C1C[C@@H]([C@H](C)N)C[C@H](O)S1: 68.7 ± 0.8, 3.9 ± 0.8
- CC1(/C(O)=C/F)CC1 → CC1=C(O)C(F)CC1: 56.9 ± 2.1, -27.9 ± 0.6
- CC(N)/C=C/S → C/C=C/C(N)S: 68.5 ± 0.5, -0.4 ± 0.4